Calculated reaction path (electronic energies, gas phase; ±0.6 kcal/mol)

COC(C)C(=O)CBr → C/C=C(/O)CBr.C=O (loss of formaldehyde)

17
reactant, positions in Å
C -2.19 -0.28 -0.47
O -1.06 -0.90 0.11
C -0.20 0.02 0.75
C 0.82 -0.79 1.52
C 0.43 0.98 -0.26
O -0.00 2.11 -0.38
C 1.60 0.54 -1.11
Br 1.01 -0.70 -2.49
H -2.74 0.31 0.27
H -1.92 0.37 -1.31
H -2.83 -1.08 -0.84
H -0.78 0.66 1.43
H 1.56 -0.15 1.99
H 1.33 -1.49 0.85
H 0.31 -1.38 2.28
H 2.01 1.40 -1.62
H 2.36 0.02 -0.54

17
transition state, 54.5 kcal/mol above the reactant
C -2.15 -0.24 -0.49
O -1.25 -0.83 0.23
C 0.04 0.20 0.97
C 0.90 -0.83 1.61
C 0.37 0.86 -0.22
O -0.55 1.64 -0.70
C 1.47 0.44 -1.13
Br 0.86 -0.90 -2.44
H -3.01 0.20 0.03
H -1.48 0.98 -0.82
H -2.28 -0.61 -1.50
H -0.62 0.76 1.63
H 1.70 -0.36 2.19
H 1.34 -1.49 0.86
H 0.30 -1.44 2.28
H 1.80 1.27 -1.73
H 2.30 -0.02 -0.60

17
product, 12.3 kcal/mol relative to the reactant
C -2.02 -1.49 -0.07
O -2.36 -1.69 1.07
C 0.21 0.51 0.92
C 1.03 -0.64 1.38
C 0.24 1.09 -0.29
O -0.58 2.12 -0.67
C 1.17 0.73 -1.39
Br 0.25 -0.32 -2.77
H -2.51 -0.71 -0.69
H -1.20 2.30 0.05
H -1.22 -2.06 -0.55
H -0.51 0.91 1.63
H 1.68 -0.36 2.21
H 1.65 -1.06 0.59
H 0.38 -1.44 1.74
H 1.52 1.62 -1.91
H 2.00 0.12 -1.07

Bond lengths, start to saddle to product (Å; atoms in order): C1–H10 1.09, 1.43, 3.88; O2–C3 1.41, 1.81, 3.39; O6–H10 2.75, 1.15, 0.96